Dissociation, calculated (gas phase, electronic energies; products in contact; closed-shell steps only)

(barrier, reaction energy; kcal/mol)
- CN(N)C(N)(Cl)/N=C/N → CN(N)/C(N)=N\C=[NH2+].[Cl-]: 4 ± 1, -16 ± 1
- C#C/C=C\NC(N)(F)Cl → C#C/C=C\[NH+]=C(\N)F.[Cl-]: 20 ± 1, -2 ± 1
- COC(N)([O-])CC(F)(F)F → COC(N)=O.[CH2-]C(F)(F)F: 20 ± 1, +3 ± 1
- COC(=O)CC(=N)[O-] → C=C([O-])OC.N=C=O: 35 ± 1, +15 ± 1
- CSCSC(C)SC=N → C=[S+]C.CC([S-])SC=N: 69 ± 2, +68 ± 2